Easiest reactions found, calculated (electronic energies, gas phase; products apart)

From NC1OC(=O)C(F)=C1F
- N=C/C(F)=C(/F)C(=O)O: activation energy 173 ± 3 kJ/mol; energy change 27 ± 3 kJ/mol
- NC(F)(C=O)C(F)=C=O: activation energy 252 ± 3 kJ/mol; energy change 123 ± 3 kJ/mol
- NC(=O)C(F)C(F)=C=O: activation energy 259 ± 3 kJ/mol; energy change 55 ± 3 kJ/mol
- N=COC(=O)/C(F)=C/F: activation energy 310 ± 3 kJ/mol; energy change 66 ± 3 kJ/mol
- O=C1O[C@H]2N[C@@]2(F)[C@@H]1F: activation energy 359 ± 3 kJ/mol; energy change 76 ± 3 kJ/mol


From NC1=CC(F)N1
- N=C(N)/C=C/F: activation energy 99 ± 2 kJ/mol; energy change -70 ± 2 kJ/mol  (ring opening)
- [NH-]C1=CC(F)[NH2+]1: activation energy 259 ± 2 kJ/mol; energy change 106 ± 2 kJ/mol  ([1,3] hydrogen shift)
- NC1=NC(F)C1: activation energy 313 ± 2 kJ/mol; energy change -59 ± 2 kJ/mol  ([1,3] hydrogen shift)


From CCC1OONCP1
- CCC([O-])PC[NH+]=O: activation energy 51 ± 9 kJ/mol; energy change 18 ± 9 kJ/mol  (ring opening)
- CCC([OH+][O-])PC=N: activation energy 246 ± 3 kJ/mol; energy change 86 ± 2 kJ/mol
- CC/C=P\CN[OH+][O-]: activation energy 290 ± 2 kJ/mol; energy change 249 ± 2 kJ/mol


From C#COC1=CP(C)C1C
- C#COC(/C=P/C)=C/C: activation energy 130 ± 3 kJ/mol; energy change 23 ± 3 kJ/mol  (ring opening)
- C#COC(/C=P\C)=C\C: activation energy 138 ± 3 kJ/mol; energy change 30 ± 3 kJ/mol  (ring opening)
- C=C=O.CC1=P2(C)C=C12: activation energy 243 ± 3 kJ/mol; energy change 143 ± 3 kJ/mol  (loss of ketene)


From C=C(C)/C=C(\C)SC
- C=C(C=C(C)C)SC: activation energy 157 ± 2 kJ/mol; energy change 0 ± 2 kJ/mol  ([1,5] hydrogen shift)
- CSC1(C)C=C(C)C1: activation energy 172 ± 2 kJ/mol; energy change 32 ± 2 kJ/mol  (ring closure (ring of 4))
- C=C=CC(=C)C.CS: activation energy 361 ± 3 kJ/mol; energy change 148 ± 2 kJ/mol  (loss of methanethiol)


From CCO[SiH2]N(C)C#N
- CCO[SiH2]N=C=NC: activation energy 210 ± 2 kJ/mol; energy change -2 ± 2 kJ/mol  ([1,3] shift of a group)
- C=C.CN(C#N)[SiH2]O: activation energy 274 ± 2 kJ/mol; energy change 68 ± 2 kJ/mol  (loss of ethylene)
- C=NC#N.CCO[SiH3]: activation energy 333 ± 2 kJ/mol; energy change 212 ± 2 kJ/mol
- CC.CN(C#N)[SiH]=O: activation energy 344 ± 2 kJ/mol; energy change 92 ± 2 kJ/mol  (loss of ethane)
- C#N.C=N[SiH2]OCC: activation energy 384 ± 9 kJ/mol; energy change 115 ± 2 kJ/mol  (loss of hydrogen cyanide)
- CC1O[SiH2]N(C)C1=N: activation energy 388 ± 2 kJ/mol; energy change -52 ± 2 kJ/mol


From CBCCCl
- C=C.CBCl: activation energy 83 ± 2 kJ/mol; energy change -10 ± 2 kJ/mol  (loss of ethylene)
- BC.C=CCl: activation energy 146 ± 1 kJ/mol; energy change 152 ± 2 kJ/mol
- C=CBC.Cl: activation energy 224 ± 2 kJ/mol; energy change 67 ± 1 kJ/mol  (loss of hydrogen chloride)
- B=C.CCCl: activation energy 266 ± 1 kJ/mol; energy change 201 ± 1 kJ/mol


From NC1=COC1S
- N/C(C=O)=C\S: activation energy 74 ± 2 kJ/mol; energy change -150 ± 2 kJ/mol  (ring opening)
- N/C(C=S)=C/O: activation energy 138 ± 2 kJ/mol; energy change -98 ± 2 kJ/mol
- NC(C=O)C=S: activation energy 176 ± 2 kJ/mol; energy change -94 ± 2 kJ/mol
- N[C@]12CO[C@H]1S2: activation energy 192 ± 2 kJ/mol; energy change -9 ± 2 kJ/mol